Loss of formaldehyde, calculated barrier and reaction energy (electronic energies, gas phase; products apart; closed-shell steps only; machine-learned potential, ±0.5 kcal/mol)

(barrier, reaction energy; kcal/mol)
CC(F)/C=N/CO | C=O.CC(F)C=N | 48 | +17
COC/C=N/CCO | C=NCCOC.C=O | 53 | +23
C/N=C/CO | C=NC.C=O | 101 | +25
OC/N=C/c1ccco1 | C=O.N=Cc1ccco1 | 46 | +17
OCC1C=COC=C1 | C1=COC=CC1.C=O | 91 | +21
COC(C)(C)/C(Cl)=C/N | C=O.CC(C)=C(Cl)CN | 50 | +17
C=C(OC)C(CC)CN[SiH3] | C=CC(CC)CN[SiH3].C=O | 103 | +18
C=NCC(=O)OC | C=NCC=O.C=O | 83 | +34
OC/C=N/CC(F)F | C=NCC(F)F.C=O | 106 | +25
COC(C)/C(C)=C1\CO1 | C/C=C(\C)C1CO1.C=O | 48 | +5
C=C=C(COC)OC#CF | C=CC(=C)OC#CF.C=O | 46 | -11
CO/C=N/C[SiH3] | C=O.[CH]NC[SiH3] | 90 | +62
CC(CO)C(=N)Cl | C/C=C(\N)Cl.C=O | 39 | +30
C=C(COC)C(C)OC | C=C(C)C(C)OC.C=O | 50 | +7
NCC(N)(CO)C(=S)S | C=O.NCC(N)C(=S)S | 92 | +19